CC(Cl)CC#N with 6 partners: lowest calculated barriers found (gas phase, electronic energies; relative to separate molecules)

| partner | products | barrier (kcal/mol) | reaction energy (kcal/mol) |
|---|---|---|---|
| formic acid | CC(Cl)CC(=N)OC=O | 22.0 ± 0.6 | -1.3 ± 0.6 |
| cyclopentadiene | C[C@H](Cl)CC1=N[C@H]2C=C[C@@H]1C2 | 27.4 ± 0.8 | -3.7 ± 0.8 |
| 1,3-butadiene | CC(Cl)CC1=NCC=CC1 | 30.5 ± 0.7 | -22.9 ± 0.7 |
| methyl vinyl ether | CO[C@H](C)N=C=C[C@@H](C)Cl | 38.6 ± 0.7 | 4.5 ± 0.7 |
| ethanol | CCOC(=N)CC(C)Cl | 50.8 ± 0.6 | -13.3 ± 0.6 |
| formonitrile oxide | CC(CC#N)O/N=C\Cl | 54.2 ± 2.1 | -26.1 ± 0.6 |